Computed activation energies (gas phase, no zero-point energy; closed-shell steps only; from a machine-learned potential)

{
 "reactant": "C=N[C@@]1(/C(C)=C\\O)[C@@H](C)N1C",
 "reactions_kcal_mol": [
  {
   "product": "C=N[C@@]1([C@H](C)C=O)[C@@H](C)N1C",
   "barrier": 44.7,
   "error": 0.8,
   "type": "[1,3] hydrogen shift"
  },
  {
   "product": "C=CN(C)C(=N/C)/C(C)=C\\O",
   "barrier": 59.8,
   "error": 0.8
  }
 ]
}

{
 "reactant": "CC[C@@](C)(S)[C@@H](C)C(=S)OC",
 "reactions_kcal_mol": [
  {
   "product": "C/C=C(/S)OC.CCC(C)=S",
   "barrier": 45.5,
   "error": 0.8
  },
  {
   "product": "C/C=C(\\C)C(C)C(=S)OC.S",
   "barrier": 61.7,
   "error": 0.8,
   "type": "loss of hydrogen sulfide"
  },
  {
   "product": "CC/C(C)=C(\\C)C(=S)OC.S",
   "barrier": 66.0,
   "error": 0.8,
   "type": "loss of hydrogen sulfide"
  },
  {
   "product": "CCC(C)(S)/C(C)=C(/S)OC",
   "barrier": 66.1,
   "error": 0.8,
   "type": "[1,3] hydrogen shift"
  },
  {
   "product": "CCC(=S)OC.CCC(C)=S",
   "barrier": 73.3,
   "error": 0.8
  },
  {
   "product": "CC.COC(=S)C(C)C(C)=S",
   "barrier": 79.2,
   "error": 0.8,
   "type": "loss of ethane"
  },
  {
   "product": "COC(=S)[C@H](C)[C@H](C)[C@@H](C)S",
   "barrier": 83.6,
   "error": 0.8
  }
 ]
}

{
 "reactant": "CC1(N)CCSC1=O",
 "reactions_kcal_mol": [
  {
   "product": "CC1(N)CCS1.[C-]#[O+]",
   "barrier": 65.0,
   "error": 0.6,
   "type": "loss of carbon monoxide"
  },
  {
   "product": "CC1=CCSC1=O.N",
   "barrier": 71.6,
   "error": 0.6,
   "type": "loss of ammonia"
  },
  {
   "product": "CC(N)(C=O)CC=S",
   "barrier": 75.1,
   "error": 0.6
  },
  {
   "product": "CC1(CCS)NC1=O",
   "barrier": 75.4,
   "error": 0.6
  },
  {
   "product": "C=C1CCSC1=O.N",
   "barrier": 76.1,
   "error": 0.6,
   "type": "loss of ammonia"
  },
  {
   "product": "C=CC(C)(N)C(=O)S",
   "barrier": 78.3,
   "error": 2.1
  },
  {
   "product": "CC(=N)CCSC=O",
   "barrier": 99.1,
   "error": 0.6
  },
  {
   "product": "CCSC(=O)C(C)=N",
   "barrier": 106.5,
   "error": 0.6
  }
 ]
}

{
 "reactant": "C=C1N[C@@H]2N=C[C@]12Br",
 "reactions_kcal_mol": [
  {
   "product": "C=C1NC=NC=C1Br",
   "barrier": 23.9,
   "error": 0.7,
   "type": "ring opening"
  },
  {
   "product": "N=C1C[C@H]2N=C[C@@]12Br",
   "barrier": 43.4,
   "error": 0.6,
   "type": "[3,3] sigmatropic shift"
  },
  {
   "product": "C=C1N=CC1(Br)C=N",
   "barrier": 57.2,
   "error": 0.6
  },
  {
   "product": "BrC1=CN=C1.C=C=N",
   "barrier": 68.5,
   "error": 0.6,
   "type": "retro-[4+2] cycloaddition"
  },
  {
   "product": "CC1=N[C@@H]2N=C[C@]12Br",
   "barrier": 79.8,
   "error": 0.6
  }
 ]
}

{
 "reactant": "CS/C(=C(/C)N)C12CN1O2",
 "reactions_kcal_mol": [
  {
   "product": "C=NC(=O)/C(SC)=C(\\C)N",
   "barrier": 11.8,
   "error": 0.7
  },
  {
   "product": "C=C(N=O)/C(SC)=C(\\C)N",
   "barrier": 27.8,
   "error": 2.1
  },
  {
   "product": "C=C(N)/C(SC)=C1/CNO1",
   "barrier": 48.9,
   "error": 0.7
  }
 ]
}

{
 "reactant": "C=C(CC(C)(C)O)C(C)Cl",
 "reactions_kcal_mol": [
  {
   "product": "C=C(C=C(C)C)C(C)Cl.O",
   "barrier": 70.3,
   "error": 0.7,
   "type": "loss of water"
  },
  {
   "product": "CC(C)(O)C[C@@]1(C)C[C@@H]1Cl",
   "barrier": 81.2,
   "error": 2.1
  },
  {
   "product": "C=C(C)C(C)Cl.CC(C)=O",
   "barrier": 86.6,
   "error": 0.7,
   "type": "loss of acetone"
  },
  {
   "product": "C.C=C(CC(C)=O)C(C)Cl",
   "barrier": 88.4,
   "error": 0.7,
   "type": "loss of methane"
  },
  {
   "product": "C[C@@H](Cl)[C@@H]1CC[C@@](C)(O)C1",
   "barrier": 104.0,
   "error": 0.7
  },
  {
   "product": "C.C=C1C[C@@](C)(O)C[C@@H]1Cl",
   "barrier": 110.3,
   "error": 2.1,
   "type": "loss of methane"
  }
 ]
}

{
 "reactant": "C=NC#C/C=C(\\N)O",
 "reactions_kcal_mol": [
  {
   "product": "C=NC#CCC(N)=O",
   "barrier": 44.5,
   "error": 0.6,
   "type": "[1,3] hydrogen shift"
  }
 ]
}

{
 "reactant": "C#CCSC(CO)CN(C)N",
 "reactions_kcal_mol": [
  {
   "product": "C#CCSC(CO)CN=C.N",
   "barrier": 77.6,
   "error": 0.8,
   "type": "loss of ammonia"
  },
  {
   "product": "C#CCS.CN(N)/C=C/CO",
   "barrier": 82.8,
   "error": 2.1
  },
  {
   "product": "C=C1CS[C@@H](CN(C)N)[C@H]1O",
   "barrier": 83.4,
   "error": 2.1
  },
  {
   "product": "CN(N)CC1COC=CCS1",
   "barrier": 83.5,
   "error": 2.1
  }
 ]
}